Calculated reactions, lowest barriers found (gas phase, electronic energies; relative to separate molecules; products apart, ions in contact; closed-shell steps only)

Start: C=[N+](C)[O-].CS[SiH2]Cl

| product | barrier (kJ/mol) | reaction energy (kJ/mol) | kind |
|---|---|---|---|
| CSCN(C)O[SiH2]Cl | 33 ± 3 | -126 ± 2 |  |
| CS[SiH2]ON(C)CCl | 60 ± 2 | -57 ± 2 |  |
| C=NC.CSO[SiH2]Cl | 126 ± 2 | -129 ± 2 |  |
| CON(C)CS[SiH2]Cl | 250 ± 2 | -51 ± 2 |  |


Start: C[C@H]1CO[C@@H](C)C(=O)C1

| product | barrier (kJ/mol) | reaction energy (kJ/mol) | kind |
|---|---|---|---|
| C/C=C(\O)CC(C)C=O | 296 ± 2 | +46 ± 2 |  |
| CC1=C(O)CC(C)CO1 | 303 ± 2 | +33 ± 2 | [1,3] hydrogen shift |
| C=C(C)COC(C)C=O | 328 ± 2 | +106 ± 2 |  |
| C=C(C)CC(=O)C(C)O | 340 ± 2 | +31 ± 2 |  |


Start: CC(=O)[SiH2]Cl.NO

| product | barrier (kJ/mol) | reaction energy (kJ/mol) | kind |
|---|---|---|---|
| CC=O.NO[SiH2]Cl | 160 ± 2 | -114 ± 2 |  |


Start: C=CC[SiH2]Cl.[SiH4]

| product | barrier (kJ/mol) | reaction energy (kJ/mol) | kind |
|---|---|---|---|
| C=CC[SiH3].[SiH3]Cl | 200 ± 2 | +11 ± 2 |  |
| [SiH3]CCC[SiH2]Cl | 207 ± 2 | -123 ± 2 | addition |
| CC([SiH3])C[SiH2]Cl | 235 ± 2 | -118 ± 2 | addition |
| C=CC[SiH2][SiH3].Cl | 250 ± 2 | +101 ± 2 |  |
| C=C([SiH3])C[SiH2]Cl.[H][H] | 336 ± 2 | +22 ± 2 |  |


Start: CN(C)C.COc1ccc([SiH2]Cl)cc1

| product | barrier (kJ/mol) | reaction energy (kJ/mol) | kind |
|---|---|---|---|
| C.COc1ccc([SiH](Cl)N(C)C)cc1 | 308 ± 4 | -143 ± 4 |  |


Start: CS/C([O-])=C\CC#N

| product | barrier (kJ/mol) | reaction energy (kJ/mol) | kind |
|---|---|---|---|
| C=CC(=O)SC.[C-]#N | 102 ± 2 | +72 ± 2 | dissociation |
| [CH2-]SC(=O)CCC#N | 150 ± 2 | +92 ± 2 | [1,4] hydrogen shift |
| CO/C([S-])=C/CC#N | 250 ± 2 | +16 ± 2 | [1,3] shift of a group |
| CC(CC#N)C(=O)[S-] | 270 ± 9 | -122 ± 2 | [1,3] shift of a group |
| N#CC/C=C(/O)C[S-] | 278 ± 2 | -17 ± 2 |  |


Start: CCO.Cl[SiH2]c1cccs1

| product | barrier (kJ/mol) | reaction energy (kJ/mol) | kind |
|---|---|---|---|
| CCO[SiH2]C1(Cl)CC=CS1 | 161 ± 3 | +29 ± 3 |  |
| CCO[C@H]1C=CS[C@@H]1[SiH2]Cl | 245 ± 3 | +33 ± 3 | addition |
| CCOC1CC=C([SiH2]Cl)S1 | 248 ± 3 | +6 ± 3 | addition |
| CCOC1C=C([SiH2]Cl)SC1 | 255 ± 3 | +23 ± 3 | addition |
| OCC[C@H]1C=C[C@H]([SiH2]Cl)S1 | 309 ± 3 | -4 ± 3 | addition |


Start: CC(=O)O[SiH2]Cl.P

| product | barrier (kJ/mol) | reaction energy (kJ/mol) | kind |
|---|---|---|---|
| CC(O)(P)O[SiH2]Cl | 231 ± 2 | +13 ± 2 | addition |
| CC(OP)O[SiH2]Cl | 294 ± 2 | -17 ± 2 | addition |
| CC=O.PO[SiH2]Cl | 301 ± 2 | +28 ± 2 |  |